Easiest reactions found, calculated (gas phase, no zero-point energy; products apart; ±0.8 kcal/mol)

reaction, barrier, reaction energy (kcal/mol)
C=C[C@H](C)[Si@@H](C)[C@H](F)CCC>>C=C[C@H](C)[Si@@](C)(F)CCCC  45.5  -58.1
C=C[C@H](C)[Si@@H](C)[C@H](F)CCC>>C/C=C/C.C=[SiH]C(F)CCC  59.1  +51.8
C=C[C@H](C)[Si@@H](C)[C@H](F)CCC>>C=CC(C)/[Si](C)=C\CCC.F  74.5  +29.3